Computed reactions and their energies (gas phase, electronic energies; relative to separate molecules)

From C#CCC#C.C=C/C=C\OC
- C#CCC1=CC(OC)C=CC1: ΔE -58.3 ± 0.4 kcal/mol  ([4+2] cycloaddition)

From C#C[Si](C)(C)C.C=C/C=C/OC
- COC1C=CCC([Si](C)(C)C)=C1: ΔE -45.6 ± 0.8 kcal/mol  ([4+2] cycloaddition)
- COC1C=CCC=C1[Si](C)(C)C: ΔE -45.9 ± 0.8 kcal/mol  ([4+2] cycloaddition)

From C#CCC.C=C/C=C/OC
- CCC1=CC(OC)C=CC1: ΔE -53.0 ± 0.4 kcal/mol  ([4+2] cycloaddition)
- CCC#CCC/C=C/OC: ΔE -22.8 ± 0.4 kcal/mol  (addition)